Computed reactions and their energies (gas phase, no zero-point energy; ±0.5 kcal/mol)

reaction, reaction energy (kcal/mol)
Cc1ccn[c-][o+]1 -> [C-]#[N+]/C=C\C(C)=O | -25.6
Cc1ccn[c-][o+]1 -> CC1=CC=NC1=O | -48.2